Loss of hydrogen fluoride, calculated barrier (gas phase, no zero-point energy; closed-shell steps only; from a machine-learned potential)

(barrier; kJ/mol)
C[C@@H]1C[C@@](F)(C#N)N1 | CC1CC(C#N)=N1.F | 204 ± 2
CC([OH2+])F | CC=[OH+].F | 131 ± 1
NPS[C@@]1(O)C[C@@H]1F | F.NPSC1CC1=O | 290 ± 3
O=C=CC(F)(F)F | F.O=C=C=C(F)F | 302 ± 2
C=C(CF)SCC | C=C1CCCS1.F | 360 ± 2
C[C@@]1(F)C[Si@H](F)C1=S | CC1=C[SiH](F)C1=S.F | 219 ± 2
C=C1C(C)=CCC1(O)F | C=C1C(=O)CC=C1C.F | 165 ± 3
C#CSC1(F)CCC1=O | C#CSC1=CCC1=O.F | 270 ± 3
CC(F)/C(O)=C(\O)C=O | C/C=C(/O)C(=O)C=O.F | 168 ± 3
COC(CF)C(C)=O | C=C(OC)C(C)=O.F | 265 ± 2
CC(F)(C#CO)CO | CC(=C=C=O)CO.F | 205 ± 2
CC1=C(N=C=O)C1F | C=C1C=C1N=C=O.F | 215 ± 2
C=C(F)N(C)CF | C#CN(C)CF.F | 263 ± 2
C[C@@]1(O)CC[C@H](F)C1 | CC1(O)CC=CC1.F | 228 ± 2
CC=C=NC(O)F | CC#C/N=C/O.F | 242 ± 2